Computed reactions, easiest found (gas phase, electronic energies; relative to separate molecules; products apart, ions in contact; closed-shell steps only)

# CC(C)C(C)(N)CBr
1. CCC(=[NH2+])C(C)C.[Br-]; barrier 50.9 ± 0.6 kcal/mol, energy change 0.1 ± 0.6 kcal/mol  (loss of bromide)
2. CC(C)CC(C)(N)Br; barrier 51.9 ± 0.6 kcal/mol, energy change -4.6 ± 0.6 kcal/mol
3. CC(C)C(C)([NH3+])[CH-]Br; barrier 67.7 ± 0.6 kcal/mol, energy change 62.0 ± 0.6 kcal/mol  ([1,3] hydrogen shift)
4. C=C(CBr)C(C)C.N; barrier 75.0 ± 0.6 kcal/mol, energy change 17.0 ± 0.6 kcal/mol  (loss of ammonia)
5. CC(C)=C(C)CBr.N; barrier 75.0 ± 0.6 kcal/mol, energy change 14.8 ± 0.6 kcal/mol  (loss of ammonia)
6. CBr.CC(=N)C(C)C; barrier 80.5 ± 0.6 kcal/mol, energy change 17.5 ± 0.6 kcal/mol  (loss of bromomethane)
7. CBr.CC(C)=C(C)N; barrier 82.1 ± 0.6 kcal/mol, energy change 21.0 ± 0.6 kcal/mol  (loss of bromomethane)

* * *

# COC(C)N=N.S=C1CNCS1
1. COC(C)N(N)SC1=CNCS1; barrier 30.8 ± 0.9 kcal/mol, energy change 0.9 ± 0.8 kcal/mol  (addition)

* * *

# C=C(N)C(C)(N)OC
1. C=C(N)C(C)=N.CO; barrier 54.7 ± 0.6 kcal/mol, energy change 10.8 ± 0.6 kcal/mol  (loss of methanol)
2. COC(C)(N)C(C)=N; barrier 65.1 ± 0.6 kcal/mol, energy change -4.2 ± 0.6 kcal/mol  ([1,3] hydrogen shift)
3. C=C(N)C(=C)OC.N; barrier 77.2 ± 0.6 kcal/mol, energy change 16.4 ± 0.6 kcal/mol  (loss of ammonia)
4. C=CN.COC(C)=N; barrier 84.7 ± 0.6 kcal/mol, energy change 10.4 ± 0.6 kcal/mol
5. C=C(NC)C(C)(N)O; barrier 88.9 ± 0.6 kcal/mol, energy change -6.2 ± 0.6 kcal/mol

* * *

# C=C(O)C1CCC1=O
1. C=C=O.OC1=CCC1; barrier 42.5 ± 0.3 kcal/mol, energy change 33.0 ± 0.3 kcal/mol  (loss of ketene)
2. O=C1C[C@]2(O)CC[C@H]12; barrier 47.3 ± 0.3 kcal/mol, energy change 8.5 ± 0.3 kcal/mol
3. C=C.C=C(O)C=C=O; barrier 51.2 ± 0.3 kcal/mol, energy change 26.6 ± 0.3 kcal/mol  (retro-[2+2] cycloaddition)
4. C/C(O)=C\CC=C=O; barrier 59.1 ± 0.3 kcal/mol, energy change 2.9 ± 0.3 kcal/mol
5. C=C=O.CCC=C=O; barrier 68.7 ± 0.4 kcal/mol, energy change 19.7 ± 0.3 kcal/mol  (loss of ketene)
6. O=CCCC1CC1=O; barrier 75.9 ± 0.4 kcal/mol, energy change 16.9 ± 0.3 kcal/mol
7. C=C=O.O=C1CCC1; barrier 92.3 ± 0.3 kcal/mol, energy change 18.4 ± 0.3 kcal/mol  (loss of ketene)

* * *

# C1=NSCCN1.O=C=NNCBr
1. O=C(NNCBr)N1C=NCCS1; barrier 43.0 ± 0.8 kcal/mol, energy change -24.5 ± 0.8 kcal/mol  (addition)
2. O/C(=N/NCBr)N1C=NCCS1; barrier 52.5 ± 0.8 kcal/mol, energy change -3.1 ± 0.8 kcal/mol  (addition)
3. C1=NCC[S+]=N1.[O-]/C=N/NCBr; barrier 65.1 ± 2.2 kcal/mol, energy change 35.1 ± 2.2 kcal/mol  (hydrogen transfer between molecules)

* * *

# C/N=C1/C(=O)CC1=C=O
1. C=NC1=C(C=O)CC1=O; barrier 32.9 ± 0.7 kcal/mol, energy change 0.2 ± 0.7 kcal/mol  ([1,5] hydrogen shift)

* * *

# CC#CNOC.CCC(=O)CC
1. CCC(O)(CC)CC#CNOC; barrier 76.2 ± 0.8 kcal/mol, energy change -9.9 ± 0.8 kcal/mol  (addition)

* * *

# C/C(=C1/OP1)N(C)SN
1. [CH2-]/[N+](SN)=C(/C)C1OP1; barrier 50.1 ± 0.6 kcal/mol, energy change 26.7 ± 0.6 kcal/mol  ([1,4] hydrogen shift)
2. CN/C(C)=C1\OP1.N=S; barrier 54.2 ± 0.6 kcal/mol, energy change 37.3 ± 0.6 kcal/mol
3. CC(C1=PO1)N(C)SN; barrier 66.8 ± 2.1 kcal/mol, energy change 14.2 ± 0.6 kcal/mol  ([1,3] hydrogen shift)

* * *

# N[C@]([SiH3])(Cl)[C@H]1CO1
1. N[C@H]([SiH2]Cl)[C@H]1CO1; barrier 19.4 ± 0.5 kcal/mol, energy change -31.6 ± 0.5 kcal/mol
2. Cl.N/C([SiH3])=C1/CO1; barrier 36.5 ± 0.5 kcal/mol, energy change 25.7 ± 0.5 kcal/mol  (loss of hydrogen chloride)
3. N/C(Cl)=C/CO[SiH3]; barrier 38.8 ± 0.5 kcal/mol, energy change -32.5 ± 0.5 kcal/mol
4. N/C([SiH3])=C/OCCl; barrier 53.7 ± 0.5 kcal/mol, energy change -2.4 ± 0.5 kcal/mol
5. CC(=O)C(N)([SiH3])Cl; barrier 70.0 ± 2.1 kcal/mol, energy change -27.0 ± 0.5 kcal/mol
6. N[C@@]1(Cl)[SiH2][C@@H]1CO; barrier 72.1 ± 0.5 kcal/mol, energy change 0.1 ± 0.5 kcal/mol

* * *

# C=CC(=S)C(C)CN
1. C=C/C(S)=C/C.C=N; barrier 34.2 ± 0.6 kcal/mol, energy change 23.7 ± 0.6 kcal/mol
2. C=C/C(S)=C(/C)CN; barrier 59.4 ± 0.6 kcal/mol, energy change 3.5 ± 0.6 kcal/mol  ([1,3] hydrogen shift)
3. C/C=C1/SC1(C)CN; barrier 60.7 ± 0.6 kcal/mol, energy change 3.1 ± 0.6 kcal/mol
4. C/C=C1\SNCC1C; barrier 65.4 ± 0.6 kcal/mol, energy change -6.6 ± 0.6 kcal/mol
5. C=CCN.CC=C=S; barrier 69.6 ± 0.6 kcal/mol, energy change 31.0 ± 0.6 kcal/mol
6. C[C@H]1CN[C@H](C)C1=S; barrier 72.2 ± 0.7 kcal/mol, energy change -13.9 ± 0.6 kcal/mol

* * *

# C/C=C/C(C)=C(/C)C(C)CC
1. CC[C@H](C)[C@]1(C)C(C)=C[C@@H]1C; barrier 43.4 ± 0.4 kcal/mol, energy change 9.6 ± 0.5 kcal/mol  (ring closure (ring of 4))
2. CC[C@H]1C[C@@H](C)C=C(C)[C@H]1C; barrier 92.5 ± 2.0 kcal/mol, energy change -18.3 ± 0.5 kcal/mol

* * *

# CCC(O)/C(F)=C(\O)C#N
1. CC/C=C(/F)C(=O)C#N.O; barrier 39.9 ± 0.7 kcal/mol, energy change 8.2 ± 0.7 kcal/mol  (loss of water)
2. CC[C@H](O)[C@H](F)C(=O)C#N; barrier 51.8 ± 0.7 kcal/mol, energy change -4.0 ± 0.7 kcal/mol
3. CC.N#CC(=O)/C(F)=C/O; barrier 65.5 ± 0.7 kcal/mol, energy change 13.2 ± 0.7 kcal/mol  (loss of ethane)
4. CC.N#CC(=O)/C(F)=C\O; barrier 70.4 ± 0.7 kcal/mol, energy change 12.3 ± 0.7 kcal/mol  (loss of ethane)
5. C/C=C/C(F)=C(\O)C#N.O; barrier 72.6 ± 0.7 kcal/mol, energy change 9.1 ± 0.7 kcal/mol  (loss of water)
6. CC.N#C/C(O)=C(\F)C=O; barrier 84.1 ± 0.7 kcal/mol, energy change 11.9 ± 0.7 kcal/mol  (loss of ethane)
7. CCC(O)=C=C(O)C#N.F; barrier 85.8 ± 0.7 kcal/mol, energy change 21.0 ± 0.7 kcal/mol  (loss of hydrogen fluoride)